Calculated relative energies of isomers, kJ/mol (electronic energies, gas phase; best shapes found; from a machine-learned potential, ±2 kJ/mol)

isomer,energy
CC(=S)/C(C=N)=N/O,0
CC(=S)/C(=C/N)N=O,13
C=C(S)/C(=C/N)N=O,55
CC1=C(N=O)C(N)S1,82

isomer,energy
CC#CC(=O)/C=C\C,0
CC#CC1=CCCO1,6
C=C/C=C(\O)C#CC,20
C=C=C=C(O)/C=C\C,71

isomer,energy
CC1=C[C@]2(C)S[C@]2(C)C1,0
CSC1=C(C)C=C(C)C1,12
CC1=C[C@H](C)C[C@@]12CS2,14
C=C1C=C(C)C(SC)C1,20
CSC1C=C(C)C=C1C,24
CSC1=CC(C)C=C1C,26

isomer,energy
C[B-]1([NH3+])CCOC1=O,0
CB(CCO)C(N)=O,93
CB1CCOC1(N)O,132
CB(CCO)C(=N)O,136
C[B-]12CCOC1([NH3+])O2,204